Computed reactions, easiest found (gas phase, electronic energies; products apart; from a machine-learned potential, ±2 kJ/mol)

# COC(N)(P)OC

| product | barrier (kJ/mol) | reaction energy (kJ/mol) | kind |
|---|---|---|---|
| CO.COC(N)=P | 184 | 33 | loss of methanol |
| COC(=N)OC.P | 190 | 18 |  |
| CO.COC(=N)P | 212 | 31 | loss of methanol |